Computed activation energies (gas phase, no zero-point energy; relative to the pair in contact; closed-shell steps only; ±0.8 kcal/mol)

product, barrier (kcal/mol)

C=[N+]([O-])[O-].N#C/C=C/c1ccc(C(F)(F)F)cc1
C[N+](=O)[O-].N#C/[C-]=C/c1ccc(C(F)(F)F)cc1	21.2  (hydrogen transfer between molecules)


CO.Nc1ccc(C#C[O-])cc1
COC1CC(C#C[O-])=CC=C1N	56.7  (addition)


CS(=O)/C=C(\[O-])OO.O
C=S([O-])CC(=O)OO.O	28.9
C.O=S=CC([O-])(O)OO	61.4